Easiest reactions found, calculated (gas phase, electronic energies; products apart; from a machine-learned potential, ±0.6 kcal/mol)

Start: C=C(/N=C/F)ON(C)C
* C=NC.CC(=O)/N=C/F, ΔE -32.4 kcal/mol   barrier 24.7 kcal/mol
* CN(C)OC1=NC(F)C1, ΔE +1.5 kcal/mol   barrier 32.9 kcal/mol